Loss of methanol, calculated barrier and reaction energy (gas phase, electronic energies; products apart; closed-shell steps only; ±0.6 kcal/mol)

barrier, reaction energy in kcal/mol
CN/C=C(/C)C(C)OC>>C/C=C(C)\C=N\C.CO  40.4  11.1
C=C/C=C(\S)OC>>C=CC=C=S.CO  40.1  20.1
COC(N)(S)CC(C)=S>>CC(=S)CC(N)=S.CO  32.7  0.7
COC(C)/N=C(\C)F>>C=C(F)/N=C\C.CO  57.1  27.0
CCCC1(OC)[C@H](C)[C@H]1C>>CCC=C1[C@H](C)[C@H]1C.CO  76.4  26.3
C=CCC(S)(CO)OC>>C=CCC(=S)CO.CO  39.4  14.2